Calculated relative energies of isomers, kcal/mol (gas phase, no zero-point energy; best shapes found; machine-learned potential, ±0.6 kcal/mol)

isomer,energy
CC[C@H]1COB[C@H]1CF,0.0
BOC(/C=C/F)CCC,25.0
BOCC(/C=C/F)CC,25.5
BOC[C@]1(CC)C[C@H]1F,32.7